Calculated reactions (gas phase, electronic energies; relative to separate molecules; machine-learned potential, ±0.03 eV)

reactant: B/C(Cl)=C1/CN1.CC(S)C=S
product: CC(C=S)[SH+][BH2-]/C(Cl)=C1/CN1
barrier: -0.11 eV

reactant: B/C(Cl)=C1/CN1.CC(S)C=S
product: CC(C=S)SC12C[NH+]1[BH2-]C2Cl
barrier: 1.51 eV